Calculated relative energies of isomers, kcal/mol (gas phase, no zero-point energy; best shapes found; ±0.6 kcal/mol)

| isomer | energy |
|---|---|
| C=C(Cl)C(O)/C(C)=C/C | 0 |
| C=C(Cl)C1(O)[C@@H](C)[C@@H]1C | 6 |
| C[C@@H]1C[C@@]2(Cl)[C@@H](O)[C@@]12C | 9 |